Loss of formaldehyde, calculated reaction energy (gas phase, electronic energies; products apart, ions in contact; closed-shell steps only; ±0.03 eV)

reaction energy in eV
C=CC(C)(C#CCl)CO | C=CC(C)=C=CCl.C=O | +0.40
C/N=N\CSCO | C/N=N\CS.C=O | +0.89
C=CC(CO)S(C)=O | C=C[CH-][S+](C)O.C=O | +1.99
COC/C=C/C[SiH3] | C=CCC[SiH3].C=O | +0.48
C=C(COC[SiH3])C(C)(N)CO | C/C(N)=C(\C)COC[SiH3].C=O | +0.71
CC(C(O)=C=O)N(C)CO | C=O.CNC(C)C(O)=C=O | +0.76
C=C(CO)N=C=S | C=C=NC=S.C=O | +2.11
CC(O)(CO)/C(=C\N)OCO | C=O.CC(O)(CO)C(=O)CN | +0.29
C[C@@]1(S)OCNC[C@H]1CO | C=O.CC1(S)CCNCO1 | +0.80
C/C=C(\NO)C(C)OC | C/C=C(/CC)NO.C=O | +0.57
COCC/C=[S+]/C | C=C[S+](C)C.C=O | +0.02
COCOC1=C(S)CC1 | C=O.CC1(S)CCC1=O | -0.45
C=CC(C)(C#CCl)CO | C/C=C(/C)C#CCl.C=O | +0.57